Computed reactions and their energies (gas phase, electronic energies; relative to separate molecules; products apart, ions in contact; closed-shell steps only)

C=NN(C)C(=O)OCCl
- C#N.C/N=C(/O)OCCl: ΔE 29 ± 3 kJ/mol  (loss of hydrogen cyanide)
- C=[N+](CCl)[N-]C.O=C=O: ΔE 90 ± 3 kJ/mol  (loss of carbon dioxide)
- C=NN(C)[C@]1(O)O[C@@H]1Cl: ΔE 150 ± 3 kJ/mol
- C=NN(C)[C]O.O=CCl: ΔE 223 ± 3 kJ/mol

C#CC(S)C=N.O=C(CP)CCl
- N=CC(S)=C=CC(O)(CP)CCl: ΔE -85 ± 4 kJ/mol  (addition)
- C=C(O/C(=C\P)CCl)C(S)C=N: ΔE -94 ± 4 kJ/mol  (addition)

CCC/C(N)=C1/NC1C
- CCCC(N)=C=NCC: ΔE -23 ± 3 kJ/mol

C=C1OCN(O)CC1(C)C
- C=[N+]([O-])CC(C)(C)C(C)=O: ΔE -21 ± 3 kJ/mol
- C=C1OCN=CC1(C)C.O: ΔE -103 ± 3 kJ/mol  (loss of water)
- C=C1OCN(CO)C1(C)C: ΔE -118 ± 3 kJ/mol
- C=C1OCNC(O)C1(C)C: ΔE -153 ± 3 kJ/mol
- C#CC(C)(C)CN(O)CO: ΔE 119 ± 3 kJ/mol
- C=C(OCN=O)C(C)(C)C: ΔE 84 ± 3 kJ/mol
- C=C(OC)C(C)(C)CN=O: ΔE 85 ± 3 kJ/mol
- C=C(OC)C(C)(C)/C=N\O: ΔE 29 ± 3 kJ/mol

CC(C)C(=N)Cl.Cl/C(Br)=C1/CO1
- CC(C)/C(Cl)=[NH+]/C/C([O-])=C(/Cl)Br: ΔE -47 ± 4 kJ/mol

C/C=C(\N)N(S)OC
- C=O.CC/C(N)=N/S: ΔE -149 ± 2 kJ/mol  (loss of formaldehyde)
- C/C=C(\N)N=[SH+].C[O-]: ΔE 140 ± 9 kJ/mol  (dissociation)
- C/C=C(\N)N=S.CO: ΔE -35 ± 9 kJ/mol  (loss of methanol)

C=N/N=C(\S)C(=O)PC
- C=NNC(=S)/C(O)=P/C: ΔE 1 ± 3 kJ/mol
- C/N=N\C(=S)C(=O)PC: ΔE 79 ± 3 kJ/mol  ([1,5] hydrogen shift)
- C=N/N=C(S)/C(O)=P\C: ΔE 48 ± 3 kJ/mol  ([1,3] hydrogen shift)
- C#[N+]N/C(S)=C(/[O-])PC: ΔE 247 ± 3 kJ/mol  ([1,3] hydrogen shift)

C=C(C)OBCO
- CC(=O)CCBO: ΔE -123 ± 2 kJ/mol
- CC1CB(CO)O1: ΔE -32 ± 2 kJ/mol
- CC1COCBO1: ΔE -42 ± 2 kJ/mol
- C=CC.O=BCO: ΔE 2 ± 2 kJ/mol  (loss of propene)
- C=C=C.OBCO: ΔE 114 ± 2 kJ/mol